Ring closure (ring of 4): 12 computed examples (electronic energies, gas phase; closed-shell steps only)

barrier, reaction energy in eV
O=C=C=NC(O)=S → O=C=C1N=C(O)S1: 0.80 ± 0.09, -0.64 ± 0.02
C=NC(=S)C#N → N#CC1=NCS1: 0.93 ± 0.02, -0.06 ± 0.02
C=C(Cl)C(=C=S)NCC → CCNC1=C(Cl)CC1=S: 0.95 ± 0.03, -0.46 ± 0.03
COC1=C=NC(C)=C(F)CC1 → COC1=C2N=C(C)C2(F)CC1: 1.22 ± 0.03, -0.22 ± 0.03
C=C=C(C)C(=C)S → C=C1CC(S)=C1C: 1.42 ± 0.02, -0.35 ± 0.02
C=C1OCC(=O)OC1=S → O=C1COC2=C(O1)SC2: 1.64 ± 0.03, 0.65 ± 0.03
COC(=S)/C(CN)=C(\C)F → CO/C([S-])=C1/C[NH2+]C1(C)F: 1.91 ± 0.03, 1.60 ± 0.03
CC1=C(N=O)C(=O)OC1 → CC12COC(=O)C1=NO2: 1.93 ± 0.09, 0.85 ± 0.09
CCS/C(C=N)=C/CN → CCSC1=CNC1CN: 2.02 ± 0.03, 0.67 ± 0.03
C=c1nc(F)[nH]c1=C → FC1=NC2=C(CC2)N1: 2.36 ± 0.02, 1.02 ± 0.02
CC1=NC2=N[C@@H]2[C@H]1C → C[C@@H]1[C@@H]2C3=N[C@@]1(C)N32: 2.57 ± 0.02, 2.41 ± 0.03
C/C=C1\C=C[SiH2]C1 → C[C@@H]1C2=C[C@H]1[SiH2]C2: 3.73 ± 0.02, 3.09 ± 0.02